Calculated reactions, lowest barriers found (gas phase, electronic energies; products apart; closed-shell steps only)

C[C@](F)(Br)CN1C[C@@H]1S
- CC(F)(Br)CNCC=S: barrier 32 ± 1 kcal/mol   reaction energy -9 ± 1 kcal/mol
- Br.C=C(F)CN1CC1S: barrier 53 ± 1 kcal/mol   reaction energy +24 ± 1 kcal/mol  (loss of hydrogen bromide)
- Br.C/C(F)=C\N1CC1S: barrier 54 ± 1 kcal/mol   reaction energy +22 ± 1 kcal/mol  (loss of hydrogen bromide)
- CC(F)(Br)C/N=C/CS: barrier 58 ± 2 kcal/mol   reaction energy -19 ± 1 kcal/mol
- C=C(Br)CN1CC1S.F: barrier 67 ± 1 kcal/mol   reaction energy +18 ± 1 kcal/mol  (loss of hydrogen fluoride)
- C/C(Br)=C\N1CC1S.F: barrier 68 ± 1 kcal/mol   reaction energy +16 ± 1 kcal/mol  (loss of hydrogen fluoride)

CC(=O)[B-]1(CO)[NH2+]O1
- CC(=O)OB(N)CO: barrier 34 ± 2 kcal/mol   reaction energy -88 ± 1 kcal/mol
- CC1(O)OC[B-]12[NH2+]O2: barrier 53 ± 1 kcal/mol   reaction energy +16 ± 1 kcal/mol
- C=C(O)[B-]1(CO)[NH2+]O1: barrier 68 ± 1 kcal/mol   reaction energy +8 ± 1 kcal/mol  ([1,3] hydrogen shift)

CC(=N)C(S)(C=O)CN
- CC(=N)[C@]1(CN)S[C@@H]1O: barrier 42 ± 1 kcal/mol   reaction energy +1 ± 1 kcal/mol
- C=O.CC(=N)/C(S)=C/N: barrier 50 ± 1 kcal/mol   reaction energy +18 ± 1 kcal/mol  (loss of formaldehyde)
- CC(=N)C(=S)C=O.CN: barrier 69 ± 1 kcal/mol   reaction energy +25 ± 1 kcal/mol  (loss of methylamine)
- C=O.CC(=N)C(=S)CN: barrier 112 ± 1 kcal/mol   reaction energy +27 ± 1 kcal/mol  (loss of formaldehyde)

C#CC/C(=C\C)CC
- C#C[C@H]1[C@H](C)[C@H]1CC: barrier 69 ± 1 kcal/mol   reaction energy +4 ± 1 kcal/mol
- C/C=C(/CC)C1C=C1: barrier 71 ± 1 kcal/mol   reaction energy +20 ± 1 kcal/mol
- C=C1CC/C(=C/C)C1: barrier 81 ± 1 kcal/mol   reaction energy -30 ± 1 kcal/mol

CNC(C)(N)C(=C=N)CCl
- CNC(C)=N.NC#CCCl: barrier 33 ± 1 kcal/mol   reaction energy +21 ± 1 kcal/mol
- CC(=N)C(=C=N)CCl.CN: barrier 54 ± 1 kcal/mol   reaction energy +11 ± 1 kcal/mol  (loss of methylamine)
- C/N=C(\C)C(=C=N)CCl.N: barrier 59 ± 1 kcal/mol   reaction energy +7 ± 1 kcal/mol  (loss of ammonia)
- CN[C@](C)(N)[C@H](C#N)CCl: barrier 66 ± 1 kcal/mol   reaction energy -24 ± 1 kcal/mol
- CN[C@](C)(N)[C@]1(CCl)C=N1: barrier 66 ± 1 kcal/mol   reaction energy +16 ± 1 kcal/mol

O=C1C[C@H](S)NS[C@@]1(Cl)Br
- [O-]C1=C(Cl)[S+](Br)NC(S)C1: barrier 38 ± 2 kcal/mol   reaction energy +18 ± 1 kcal/mol  ([1,2] shift of a group)
- O=C1C[C@H]([S-])[NH2+]S[C@@]1(Cl)Br: barrier 40 ± 1 kcal/mol   reaction energy +31 ± 1 kcal/mol  ([1,3] hydrogen shift)
- O=C1CC=NSC1(Cl)Br.S: barrier 53 ± 1 kcal/mol   reaction energy +17 ± 1 kcal/mol  (loss of hydrogen sulfide)
- OC1=C[C@H](S)NS[C@@]1(Cl)Br: barrier 76 ± 1 kcal/mol   reaction energy +10 ± 1 kcal/mol  ([1,3] hydrogen shift)